Calculated relative energies of isomers, eV (electronic energies, gas phase; best shapes found; from a machine-learned potential, ±0.03 eV)

C=N/C=C/C(C)CC  0.00
C=N/C=C\C(C)CC  0.06
CC[C@H](C)[C@@H]1C=NC1  0.28

CC1(C)OCSC1=O  0.00
C=C(C)C(=O)SCO  0.47
CC(C)(C=O)OC=S  0.80

CB(C)CC(=O)C=C(C)C  0.00
CB(C)C(C(C)=O)=C(C)C  0.08
C=C(C)/C(B(C)C)=C(/C)O  0.25
C=C(O)C(B(C)C)=C(C)C  0.57

C#CC(N)(C=O)CC  0.00
C=C1NC1(C=O)CC  0.08
C#C[C@]1(CC)N[C@H]1O  0.65

C/N=C(\C)CCCBr  0.00
C/N=C(/C)CCCBr  0.09
C=C(CCCBr)NC  0.20
CN[C@]1(C)CC[C@@H]1Br  0.42

C=CC(C=C=CCC)SN  0.00
CCC1=C=CC(SN)CC1  0.20
CC[C@]12[C-]=C[C@H](CC1)S[NH2+]2  1.31

C/N=C1/C=CCC1(C)N  0.00
C=C1NC(C)C/C1=N/C  0.10
C=CC/C(N=C)=C(\C)N  0.58
C=CC/C(=N/C)C(C)=N  0.69
C=C[C@H]1/C(=N/C)[C@@]1(C)N  1.67

CCOCC(N)=S  0.00
COC(C)C(=N)S  0.49
C=CC(N)(S)CO  0.58
C[C@H]1OC[C@]1(N)S  0.88

C/N=C(/N=C(\C)CS)SC  0.00
CC/C(C)=N\C(=N\S)SC  0.07
CS/C(N=C(C)C)=[N+](\C)[S-]  0.44
C=C(C)/N=C(/SC)N(C)S  0.73
CSC1(N(C)S)CC(C)=N1  0.99

CC1(N)CCOC(=O)N1  0.00
CC(=N)CCOC(N)=O  0.23
C=CC(C)(N)NC(=O)O  0.35
C=C(N)CCOC(N)=O  0.38
CC1(N)CCOC(O)=N1  0.53
CC(N)(CCO)N=C=O  0.64
CC(=N)CCOC(=N)O  1.04